Isomers by computed energy, kcal/mol (gas phase, electronic energies; best shapes found; from a machine-learned potential)

isomer,energy
O=C1[C@@H](F)CO[C@@H]1Br,0.0
O=C1CO[C@H](Br)[C@@H]1F,0.3 ± 0.6
C=COC(Br)C(=O)F,4.7 ± 0.6
F[C@@]12CCO[C@]1(Br)O2,16.1 ± 0.6
O=C[C@]1(F)O[C@@H]1CBr,17.3 ± 0.6
F[C@@]12O[C@@H]1CO[C@@H]2Br,20.1 ± 0.6

isomer,energy
CC1(C)CSCCS1,0.0
CCC1(C)SCCS1,2.1 ± 0.6
CCC1CSCCS1,2.1 ± 0.6
C/C=C(/C)SCCS,19.4 ± 0.6
C/C=C(\C)SCCS,19.5 ± 0.6
C=C(CC)SCCS,20.3 ± 0.6
C=CSC(C)(S)CC,21.5 ± 0.6
CC1(SCCS)CC1,28.1 ± 0.6
CC/C(C)=[S+]\CC[S-],66.9 ± 2.1